Lowest calculated barriers found (electronic energies, gas phase; relative to separate molecules; closed-shell steps only)

# COC1C=C1C.CSN(C)CCl

| product | barrier (kcal/mol) | reaction energy (kcal/mol) | kind |
|---|---|---|---|
| CO[C@H]1C[C@@]1(C)CN(CCl)SC | 76.1 ± 0.8 | -44.9 ± 0.8 | addition |

# Cl[C@]12C[C@H]1OCO2

| product | barrier (kcal/mol) | reaction energy (kcal/mol) | kind |
|---|---|---|---|
| [CH2-]/[O+]=C/CC(=O)Cl | 46.9 ± 0.5 | 27.8 ± 0.5 |  |
| CC1=COC(Cl)O1 | 65.0 ± 0.5 | -23.4 ± 0.5 |  |
| CC1O[CH-][O+]=C1Cl | 69.0 ± 2.1 | 30.1 ± 2.1 |  |
| OCOC1(Cl)C=C1 | 77.6 ± 0.5 | 20.8 ± 0.5 |  |
| OCOC1C=C1Cl | 78.8 ± 0.5 | 24.7 ± 0.5 |  |